Calculated reactions, lowest barriers found (electronic energies, gas phase; relative to the pair in contact; products in contact; ±3 kJ/mol)

{
  "reactant": "O=C(O)Cc1ccccc1.[O-]O",
  "reactions_kj_mol": [
    {
      "product": "OO.[O-]/C(O)=C/c1ccccc1",
      "reaction_energy": -64,
      "barrier": 4,
      "type": "hydrogen transfer between molecules"
    }
  ]
}


{
  "reactant": "CN(C)c1ccccc1.[OH-]",
  "reactions_kj_mol": [
    {
      "product": "CN(C)c1[c-]cccc1.O",
      "reaction_energy": 34,
      "barrier": 36,
      "type": "hydrogen transfer between molecules"
    },
    {
      "product": "CN(C)c1c[c-]ccc1.O",
      "reaction_energy": 52,
      "barrier": 58,
      "type": "hydrogen transfer between molecules"
    },
    {
      "product": "CN(C)c1cc[c-]cc1.O",
      "reaction_energy": 55,
      "barrier": 60,
      "type": "hydrogen transfer between molecules"
    }
  ]
}


{
  "reactant": "[OH-].[SiH3]c1ccccc1",
  "reactions_kj_mol": [
    {
      "product": "O.[SiH3]c1cc[c-]cc1",
      "reaction_energy": 13,
      "barrier": 20,
      "type": "hydrogen transfer between molecules"
    },
    {
      "product": "O.[SiH3]c1c[c-]ccc1",
      "reaction_energy": 15,
      "barrier": 22,
      "type": "hydrogen transfer between molecules"
    }
  ]
}